Calculated reaction path (gas phase, no zero-point energy; ±0.7 kcal/mol)

C[C@@H](S)[C@](C)(O)C(F)=C=O → C[C@H]1SC(=O)[C@H](F)[C@@]1(C)O

19
reactant, positions in Å
C 0.7 1.8 0.5
C 0.4 0.4 0.8
S -0.6 0.2 2.3
C -0.3 -0.3 -0.4
C 0.7 -0.3 -1.6
O -1.5 0.3 -0.7
C -0.6 -1.8 -0.0
F -0.8 -2.6 -1.1
C -0.8 -2.4 1.1
O -1.0 -3.1 2.1
H 1.4 2.0 -0.3
H 1.2 2.3 1.4
H -0.2 2.4 0.3
H 1.3 -0.2 1.1
H -1.7 0.7 1.7
H 1.6 -0.8 -1.4
H 0.2 -0.9 -2.4
H 0.8 0.7 -1.9
H -1.3 1.0 -1.3

19
transition state, 25 kcal/mol above the reactant
C 0.5 2.0 0.6
C 0.4 0.5 0.8
S -0.6 0.0 2.2
C -0.3 -0.2 -0.4
C 0.8 -0.6 -1.5
O -1.3 0.6 -1.0
C -1.0 -1.4 0.1
F -1.3 -2.3 -0.8
C -0.6 -1.9 1.4
O -0.5 -2.9 2.0
H 1.1 2.3 -0.3
H 1.0 2.4 1.5
H -0.5 2.4 0.5
H 1.4 0.1 0.9
H -1.6 -0.5 1.2
H 1.5 -1.3 -1.1
H 0.3 -1.1 -2.3
H 1.3 0.3 -1.9
H -0.9 1.2 -1.7

19
product, -43 kcal/mol relative to the reactant
C 1.0 1.8 0.7
C 0.7 0.3 0.7
S -0.1 -0.2 2.3
C -0.3 -0.2 -0.4
C 0.4 -0.3 -1.7
O -1.5 0.6 -0.4
C -0.9 -1.5 0.1
F 0.1 -2.5 -0.0
C -1.2 -1.4 1.6
O -2.0 -2.0 2.2
H 1.4 2.0 -0.3
H 1.7 2.0 1.5
H 0.1 2.4 0.9
H 1.6 -0.3 0.6
H -1.7 -1.8 -0.5
H 1.2 -1.0 -1.7
H -0.4 -0.6 -2.5
H 0.7 0.7 -2.0
H -1.2 1.5 -0.7

Bond lengths, start to saddle to product (Å; atoms in order): S3–H15 1.34, 1.56, 3.62; S3–C9 2.85, 2.13, 1.77; C7–H15 3.24, 1.59, 1.09